Computed reactions and their energies (gas phase, electronic energies; products apart; closed-shell steps only)

Reactions of COC1B(N)SC1=C=O

| product | reaction energy (eV) |
|---|---|
| CO/C=C1/B(N)SC1=O | -1.14 ± 0.03 |
| COC(=O)C1=CB(N)S1 | -1.12 ± 0.03 |
| C=O.NB1C=C(C=O)S1 | 0.34 ± 0.03 |
| COC(B=[NH2+])C([S-])=C=O | 2.51 ± 0.09 |
| NB1SC2=C(O)COC12 | -0.19 ± 0.03 |

Reactions of CCC1(CS)CCP1

| product | reaction energy (eV) |
|---|---|
| PCCC1(CS)CC1 | 0.54 ± 0.02 |
| CCC1=PCC1.CS | 0.89 ± 0.02 |
| CC/P=C(/CC)CS | 0.09 ± 0.02 |